Easiest reactions found, calculated (gas phase, no zero-point energy; reactants and products apart; closed-shell steps only)

COC#CC=N.SCC1=CNC1
→ COC#C[C@@H](N)[C@]1(CS)C=NC1: Ea = 95 ± 4 kJ/mol, ΔE -108 ± 4 kJ/mol  (addition)
CC(C)(C)/[O+]=C1\C=CC(=O)C([N+](=O)[O-])=C1
→ CC(C)(C)/[O+]=C1\C=C=C(O)C([N+](=O)[O-])=C1: Ea = 452 ± 9 kJ/mol, ΔE 151 ± 10 kJ/mol
C[C@@H](N)O[C@H]1CC(O)=N1
→ C=C(O)/N=C/OC(C)N: Ea = 127 ± 3 kJ/mol, ΔE -35 ± 3 kJ/mol  (ring opening)
→ CC(N)=O.OC1CC=N1: Ea = 218 ± 3 kJ/mol, ΔE 22 ± 3 kJ/mol
→ C[C@H]1N[C@]2(O)C[C@@H](N2)O1: Ea = 232 ± 3 kJ/mol, ΔE -6 ± 3 kJ/mol
→ C=COC(C)N.N#CO: Ea = 247 ± 3 kJ/mol, ΔE 84 ± 3 kJ/mol  (retro-[2+2] cycloaddition)
→ CC(N)O.O=C1CC=N1: Ea = 313 ± 3 kJ/mol, ΔE 67 ± 3 kJ/mol
C[SiH2]N1C(=S)CCP1N
→ C[SiH2]NC(=S)CCP=N: Ea = 253 ± 3 kJ/mol, ΔE 129 ± 3 kJ/mol
→ CCC(=S)N([SiH2]C)P=N: Ea = 374 ± 3 kJ/mol, ΔE 101 ± 3 kJ/mol
C=C[C@@H]1SCO[C@@]1(C)SC
→ C/C=C\C(C)(OC=S)SC: Ea = 204 ± 3 kJ/mol, ΔE 32 ± 3 kJ/mol
→ C=C(OCS/C=C/C)SC: Ea = 243 ± 3 kJ/mol, ΔE 75 ± 3 kJ/mol
→ C=CC(SCO)C(=C)SC: Ea = 251 ± 3 kJ/mol, ΔE 58 ± 3 kJ/mol
→ C[C@@H]1CS[C@]2(C)OCS[C@@H]12: Ea = 281 ± 9 kJ/mol, ΔE -45 ± 3 kJ/mol
→ C=CC(SCOC)C(C)=S: Ea = 330 ± 3 kJ/mol, ΔE 70 ± 3 kJ/mol
→ CS[C@]1(C)O[C@@H]2S[C@H]1[C@H]2C: Ea = 442 ± 3 kJ/mol, ΔE 34 ± 3 kJ/mol
C#CN1[C@@H]2C=C[C@@]1(C)SC2
→ C#Cn1cccc1C.C=S: Ea = 85 ± 3 kJ/mol, ΔE 66 ± 3 kJ/mol  (retro-[4+2] cycloaddition)
→ C=C=NC1C=CC(=C)SC1: Ea = 208 ± 3 kJ/mol, ΔE -52 ± 3 kJ/mol
→ C#CN1C(C)=CCC1C=S: Ea = 222 ± 3 kJ/mol, ΔE 30 ± 3 kJ/mol
C1OC2=C(C2)S1.CCN1SNN2C=C21
→ C1=C2N1NSN2CC[C@@]12C[C@@H]1SCO2: Ea = 263 ± 4 kJ/mol, ΔE -276 ± 4 kJ/mol  (addition)
C=C=C(F)C(C)(O)S
→ C=C[C@@]1(F)S[C@]1(C)O: Ea = 147 ± 2 kJ/mol, ΔE -87 ± 2 kJ/mol
→ C=C=C(F)C(C)=S.O: Ea = 170 ± 2 kJ/mol, ΔE 34 ± 2 kJ/mol  (loss of water)
→ C=C=C(F)C(C)=O.S: Ea = 185 ± 2 kJ/mol, ΔE 30 ± 2 kJ/mol  (loss of hydrogen sulfide)
→ CC#CF.CC(=O)S: Ea = 212 ± 2 kJ/mol, ΔE 72 ± 2 kJ/mol
→ C#C/C(F)=C(/C)O.S: Ea = 219 ± 2 kJ/mol, ΔE 61 ± 2 kJ/mol  (loss of hydrogen sulfide)
→ CC1=C(F)C(C)(O)S1: Ea = 266 ± 3 kJ/mol, ΔE -87 ± 2 kJ/mol
→ C=C=CF.CC(O)=S: Ea = 296 ± 3 kJ/mol, ΔE 38 ± 2 kJ/mol
CSOC(C)=O
→ C=S.CC(=O)O: Ea = 164 ± 2 kJ/mol, ΔE 28 ± 2 kJ/mol  (loss of acetic acid)
→ C=C=O.CSO: Ea = 294 ± 2 kJ/mol, ΔE 153 ± 2 kJ/mol  (loss of ketene)
→ C/[O+]=C(/C)O[S-]: Ea = 311 ± 2 kJ/mol, ΔE 194 ± 2 kJ/mol  ([1,4] shift of a group)
→ C=C(O)OSC: Ea = 313 ± 2 kJ/mol, ΔE 105 ± 2 kJ/mol  ([1,3] hydrogen shift)
C#COC1CS1
→ [C-]1=CSCC=[O+]1: Ea = 109 ± 2 kJ/mol, ΔE 84 ± 2 kJ/mol  ([1,4] shift of a group)
→ O=C=C[S+]1[CH-]C1: Ea = 135 ± 2 kJ/mol, ΔE 85 ± 2 kJ/mol  ([2,3] sigmatropic shift)
→ O=C=CCC=S: Ea = 186 ± 2 kJ/mol, ΔE -167 ± 2 kJ/mol
→ C1=CS1.C=C=O: Ea = 197 ± 2 kJ/mol, ΔE 59 ± 2 kJ/mol  (loss of ketene)
→ O=C=CC1CS1: Ea = 218 ± 2 kJ/mol, ΔE -176 ± 2 kJ/mol  ([1,3] shift of a group)
CC(C)(O)[C@@]1(C)C(=O)[C@@H]1N
→ C/C(=C(\[O-])C=[NH2+])C(C)(C)O: Ea = 31 ± 3 kJ/mol, ΔE -20 ± 3 kJ/mol  (ring opening)
→ C/C(=C\N)C(C)(C)O.[C-]#[O+]: Ea = 153 ± 3 kJ/mol, ΔE -93 ± 3 kJ/mol  (retro-[2+1] cycloaddition)
→ CC(C)=O.CC1=C(O)C1N: Ea = 198 ± 3 kJ/mol, ΔE 116 ± 3 kJ/mol  (loss of acetone)
→ CC(C)(O)C(C)([C]N)C=O: Ea = 213 ± 3 kJ/mol, ΔE 47 ± 3 kJ/mol
→ CC1(C)O[C@@]2(O)[C@H](N)[C@@]12C: Ea = 219 ± 3 kJ/mol, ΔE 16 ± 3 kJ/mol
CCC(C)/C(C)=N/N=O
→ CC[C@@H]1C[C@]1(C)/N=N\O: Ea = 179 ± 3 kJ/mol, ΔE 21 ± 3 kJ/mol
→ C/C=C(/C)NN=O.C=C: Ea = 229 ± 3 kJ/mol, ΔE 83 ± 3 kJ/mol  (loss of ethylene)
→ CCC(C)C#N.CN=O: Ea = 269 ± 3 kJ/mol, ΔE 10 ± 3 kJ/mol
→ CC[C@@H](C)[C@H]1CON=N1: Ea = 287 ± 3 kJ/mol, ΔE -73 ± 3 kJ/mol